Loss of ketene, calculated barrier and reaction energy (gas phase, electronic energies; products apart; closed-shell steps only)

barrier, reaction energy in kJ/mol
C=C(O)N(CN)NC>>C=C=O.CNNCN  312 ± 2  78 ± 2
CC(=O)C(O)/C=C\C=O>>C=C=O.O=CC/C=C/O  280 ± 2  117 ± 2
C#CO[C@@H]1[C@@H](CCC)N1C>>C=C=O.CCCC1=CN1C  228 ± 3  79 ± 3
C=C(Cl)OSC(=C)[SiH3]>>C=C=O.[SiH3]C(=S)CCl  163 ± 2  -15 ± 2
CCCC(C)(O)OC(C)=O>>C=C=O.CCCC(C)(O)O  331 ± 2  163 ± 2
CC(=O)OC(=O)/C=C/CO>>C=C=O.O=C(O)/C=C/CO  166 ± 2  105 ± 2
C=COC(C)(C)C(=C)C>>C=C=O.CC(C)=C(C)C  199 ± 2  28 ± 2
C=COC(C)(C)C(=C)C>>C=C=O.CC1CC1(C)C  336 ± 2  57 ± 2
CC(=O)C(O)/C=C/C(=O)CC#N>>C=C=O.N#CCC(=O)C/C=C\O  278 ± 4  111 ± 4
C[BH2-][NH+](CC(C)=O)C(C)=O>>C=C=O.C[BH2-][NH2+]CC(C)=O  320 ± 3  120 ± 3
COCC(C)(N=S)C(C)=O>>C=C=O.COC/C(C)=N/S  159 ± 9  29 ± 9